[R]C=NC with imidazole (addition): calculated barriers for 5 substituents R (electronic energies, gas phase; relative to separate molecules; lowest routes found; ±0.03 eV)

R = methoxymethyl: C/N=C/COC.c1c[nH]cn1 → C=N[C@H](COC)[C@H]1CN=CN1

| R | barrier (eV) | reaction energy (eV) |
|---|---|---|
| carbamoyl | 1.65 | -0.05 |
| methoxymethyl | 1.74 | -0.08 |
| H | 1.85 | -0.22 |
| methylthio | 1.99 | 0.14 |
| dimethylphosphino | 1.99 | -0.11 |